Calculated reaction path (gas phase, no zero-point energy; from a machine-learned potential, ±0.6 kcal/mol)

CC(=O)[SiH2]CC=C=O → C=C1OC(=O)CC[SiH2]1

16
reactant, positions in Å
C -1.909 -0.958 -0.196
C -1.540 0.337 0.478
O -2.155 0.747 1.445
Si -0.099 1.420 -0.198
C 1.280 0.348 -0.880
C 1.858 -0.663 0.080
C 1.708 -0.620 1.390
O 1.572 -0.594 2.544
H -2.720 -1.445 0.340
H -1.040 -1.614 -0.245
H -2.219 -0.753 -1.222
H 0.367 2.262 0.917
H -0.621 2.259 -1.297
H 2.069 1.001 -1.266
H 0.879 -0.179 -1.750
H 2.480 -1.474 -0.274

16
transition state, 44.6 kcal/mol above the reactant
C -1.778 -0.754 -0.223
C -1.320 0.406 0.419
O -0.868 0.349 1.607
Si -0.284 1.586 -0.607
C 1.240 0.415 -0.634
C 1.000 -0.881 0.146
C 0.973 -0.790 1.522
O 1.204 -0.920 2.640
H -2.147 -1.572 0.391
H -0.347 -1.087 -0.174
H -2.151 -0.688 -1.238
H 0.013 2.838 0.105
H -0.731 1.867 -1.989
H 2.118 0.944 -0.262
H 1.445 0.134 -1.666
H 1.541 -1.769 -0.163

16
product, -22.4 kcal/mol relative to the reactant
C -2.534 -0.119 0.218
C -1.236 0.157 0.325
O -0.578 -0.323 1.466
Si -0.221 1.229 -0.827
C 1.472 0.447 -0.648
C 1.291 -0.943 -0.011
C 0.677 -0.854 1.366
O 1.222 -1.217 2.368
H -3.043 -0.725 0.956
H 0.646 -1.564 -0.638
H -3.099 0.277 -0.613
H -0.239 2.641 -0.402
H -0.779 1.116 -2.189
H 2.112 1.058 -0.009
H 1.977 0.351 -1.608
H 2.240 -1.454 0.114

Changing bonds at start, saddle and product (Å; atoms numbered as listed): C1–H10 1.09, 1.47, 3.60; O3–C7 4.10, 2.17, 1.37; C6–H10 3.07, 1.40, 1.09


CCN[C@](O)(Cl)[C@@](C)(O)Br → CCNC(=O)C(C)(O)Br.Cl (loss of hydrogen chloride)

21
reactant, positions in Å
C 2.059 1.762 1.445
C 1.951 0.291 1.086
N 1.094 0.075 -0.078
C -0.169 -0.420 0.111
O -0.822 0.330 1.072
Cl -0.176 -2.211 0.825
C -0.985 -0.478 -1.208
C -2.370 -1.067 -1.064
O -1.015 0.820 -1.673
Br 0.003 -1.616 -2.523
H 2.703 1.895 2.314
H 2.476 2.329 0.615
H 1.074 2.165 1.673
H 1.555 -0.281 1.925
H 2.934 -0.118 0.856
H 1.546 -0.311 -0.889
H -1.438 -0.249 1.529
H -2.333 -2.105 -0.754
H -2.928 -0.477 -0.337
H -2.880 -1.006 -2.026
H -1.659 0.871 -2.384

21
transition state, 5.1 kcal/mol above the reactant
C 2.041 1.778 1.383
C 1.951 0.290 1.108
N 1.102 0.002 -0.048
C -0.170 -0.210 0.046
O -0.802 0.204 1.136
Cl -0.466 -2.535 1.081
C -0.980 -0.400 -1.240
C -2.352 -0.997 -1.054
O -1.025 0.896 -1.748
Br 0.041 -1.555 -2.487
H 2.687 1.952 2.241
H 2.456 2.310 0.528
H 1.056 2.183 1.602
H 1.527 -0.254 1.949
H 2.927 -0.135 0.885
H 1.524 -0.228 -0.938
H -1.128 -0.652 1.524
H -2.280 -2.011 -0.677
H -2.908 -0.381 -0.349
H -2.861 -0.992 -2.018
H -1.723 0.936 -2.408

21
product, -19.0 kcal/mol relative to the reactant
C 1.649 1.886 1.710
C 2.111 0.746 0.817
N 1.175 0.479 -0.262
C 0.116 -0.312 -0.082
O -0.144 -0.868 0.979
Cl -1.862 -3.320 1.746
C -0.771 -0.509 -1.314
C -2.236 -0.600 -0.965
O -0.487 0.502 -2.225
Br -0.194 -2.252 -2.068
H 2.373 2.058 2.506
H 1.542 2.807 1.139
H 0.690 1.641 2.162
H 2.208 -0.171 1.392
H 3.075 0.969 0.364
H 1.264 0.943 -1.150
H -1.109 -2.306 1.439
H -2.421 -1.409 -0.266
H -2.542 0.344 -0.514
H -2.817 -0.773 -1.870
H -1.001 0.346 -3.022

Bond lengths, start to saddle to product (Å; atoms in order): C4–Cl6 1.93, 2.56, 4.04; O5–H17 0.96, 1.00, 1.79; Cl6–H17 2.44, 2.04, 1.30